[4+2] cycloaddition, calculated reaction energy (gas phase, no zero-point energy; relative to separate molecules; closed-shell steps only; from a machine-learned potential, ±4 kJ/mol)

(reaction energy; kJ/mol)
C=C=C=CC=O.C=CC(=S)CC>>C=C=C1CC=C(CC)SC1C=O  -194
C=CC(=O)C#N.CBC=C(O)O>>C=CC1=C=NC(BC)C(O)(O)O1  +176
CC(O)/C=C\F.CC1=CNC1=S>>CC1=C2N[C@H]1[C@H](F)[C@H]([C@@H](C)O)S2  +12
C=C(C=N)CC.Cc1cccp1C>>CC[C@]1(C=N)C[C@@H]2C=C[C@@]1(C)P2C  -70
C=C(C=N)CC.Cc1cccp1C>>CC[C@]1(C=N)C[C@@]2(C)C=C[C@@H]1P2C  -72
C=C(N)SCF.N=C(F)C=O>>NC1(SCF)CNC(F)=CO1  -63
C=CC#CC.N=C(F)C(F)Cl>>CC1=C=CC[C@](F)([C@H](F)Cl)N1  -54
C#CC(=S)C=S.CPC(C)=C=N>>CP/C(C)=C1/C=C=C(C=S)SN1  -99
C=CC#CC.N=C(F)C(F)Cl>>CC1=C=CC[C@](F)([C@@H](F)Cl)N1  -53
C=C=C=CC=O.C=CC(=S)CC>>C=C=C1SC(CC)=CCC1C=O  -196